Computed activation energies (electronic energies, gas phase)

{
 "reactant": "CON(C)[C@](N)(F)[C@@H](C)CO",
 "reactions_kcal_mol": [
  {
   "product": "CON(C)C(=N)C(C)CO.F",
   "barrier": 34.0,
   "error": 0.8,
   "type": "loss of hydrogen fluoride"
  },
  {
   "product": "C=C(C)C(N)(F)N(C)OC.O",
   "barrier": 70.5,
   "error": 0.8,
   "type": "loss of water"
  }
 ]
}

{
 "reactant": "O=C1CC(c2ccccc2)N1",
 "reactions_kcal_mol": [
  {
   "product": "C=Cc1ccccc1.N=C=O",
   "barrier": 45.6,
   "error": 0.8,
   "type": "retro-[2+2] cycloaddition"
  },
  {
   "product": "C=C([O-])/[NH+]=C/c1ccccc1",
   "barrier": 46.0,
   "error": 0.8,
   "type": "ring opening"
  },
  {
   "product": "OC1=NC(c2ccccc2)C1",
   "barrier": 63.4,
   "error": 0.8,
   "type": "[1,3] hydrogen shift"
  },
  {
   "product": "C=C1NC=C2C=CC=CC2O1",
   "barrier": 70.8,
   "error": 0.8,
   "type": "[3,3] sigmatropic shift"
  },
  {
   "product": "CC(N=C=O)c1ccccc1",
   "barrier": 100.2,
   "error": 0.8
  },
  {
   "product": "CC(=O)/N=C\\c1ccccc1",
   "barrier": 118.6,
   "error": 0.8
  }
 ]
}

{
 "reactant": "CNCC(=O)/C(O)=C(/C)N",
 "reactions_kcal_mol": [
  {
   "product": "CNC/C(O)=C(\\O)C(C)=N",
   "barrier": 13.8,
   "error": 0.7,
   "type": "[1,5] hydrogen shift"
  },
  {
   "product": "CC(=N)C(O)=C=O.CNC",
   "barrier": 78.2,
   "error": 0.7,
   "type": "loss of dimethylamine"
  },
  {
   "product": "C=C(N)/C(O)=C(/O)CNC",
   "barrier": 88.9,
   "error": 0.7,
   "type": "[1,5] hydrogen shift"
  }
 ]
}

{
 "reactant": "C[C@]1(O)[C@@H](O)CC(=O)C1(O)O",
 "reactions_kcal_mol": [
  {
   "product": "C[C@@]1(O)C(=O)C(=O)C[C@@H]1O.O",
   "barrier": 48.0,
   "error": 0.4,
   "type": "loss of water"
  },
  {
   "product": "C=C(O)C(O)(O)C(C)(O)C=O",
   "barrier": 51.3,
   "error": 0.5
  },
  {
   "product": "C[C@]1(O)[C@@H](O)C=C(O)C1(O)O",
   "barrier": 80.0,
   "error": 0.5
  },
  {
   "product": "CC(=O)C(O)(O)C(C)(O)C=O",
   "barrier": 89.8,
   "error": 0.4
  }
 ]
}

{
 "reactant": "CC(=O)C[C@H]1C(=O)N[C@H]1CCO",
 "reactions_kcal_mol": [
  {
   "product": "C=C1C[C@@H]2[C@H](CCO)N[C@]2(O)O1",
   "barrier": 52.3,
   "error": 0.8
  },
  {
   "product": "CC(=O)CC=C=O.N=CCCO",
   "barrier": 75.5,
   "error": 0.8,
   "type": "retro-[2+2] cycloaddition"
  },
  {
   "product": "CC(=O)CC(=C=O)C(N)CCO",
   "barrier": 86.0,
   "error": 0.9
  },
  {
   "product": "CC(=O)C[C@@H]1[C@H](CCO)N1C=O",
   "barrier": 101.1,
   "error": 2.2
  },
  {
   "product": "CC(=O)CC1C=NC1=O.CCO",
   "barrier": 108.3,
   "error": 0.8,
   "type": "loss of ethanol"
  }
 ]
}

{
 "reactant": "CC/[NH+]=C(\\F)S[BH2-]C(=N)C(C)C",
 "reactions_kcal_mol": [
  {
   "product": "BS/C(F)=N/CC.CC(C)C=N",
   "barrier": 38.4,
   "error": 0.9
  }
 ]
}